Isomers, calculated energies in kcal/mol (gas phase, no zero-point energy; best shapes found; ±0.8 kcal/mol)

C=C(OC)N1[C][C@H](F)C[C@H]1Br < COC1=[N+](C(C)Br)[C-]=C(F)C1 < C=C(OC)N(C#CF)C(C)Br < C=CN(C#CF)C(C)(Br)OC
0.0, 11.7, 19.9, 22.2